Isomers by computed energy, kJ/mol (electronic energies, gas phase; best shapes found; ±3 kJ/mol)

isomer,energy
CC1=N[C@H]([SiH3])[C@@](C)(O)C=C1,0
CC1=C=C[C@](C)(O)[C@@H]([SiH3])N1,183
C=C=C=C[C@](C)(O)[C@H](N)[SiH3],194

isomer,energy
OCc1ccncc1,0
C1=CC2(CC=N1)CO2,172
OCC1=C=CN=CC1,312